Calculated reaction energies (gas phase, electronic energies; reactants and products apart; ±0.8 kcal/mol)

BC.ClC/C=C\c1ccco1

| product | reaction energy (kcal/mol) | kind |
|---|---|---|
| CBC(CCl)Cc1ccco1 | -34.3 | addition |
| CBC(CCCl)c1ccco1 | -32.4 | addition |
| CBC1(/C=C\CCl)CC=CO1 | -10.1 | addition |
| CBC1(/C=C\CCl)C=CCO1 | -7.2 | addition |
| BCC(/C=C1\CC=CO1)CCl | -8.4 | addition |

* * *

N#C/C(O)=N\C#CCl

| product | reaction energy (kcal/mol) | kind |
|---|---|---|
| OC1=C=NC(Cl)=C=N1 | 17.1 | ring closure (ring of 6) |
| N#CC(=O)NC#CCl | -6.8 | [1,3] hydrogen shift |
| N#C/C(Cl)=[C-]/[N+]#CO | 22.2 | [1,4] shift of a group |
| O=C=NC#CCl.[C-]#[NH+] | 20.6 |  |